Lowest calculated barriers found (electronic energies, gas phase; products apart; machine-learned potential)

**C/C=C(\O)C(C)C(=O)CN=O**

| product | barrier (kcal/mol) | reaction energy (kcal/mol) | kind |
|---|---|---|---|
| C/C=C(\O)C(C)=C=O.C=NO | 48.0 ± 0.8 | +10.4 ± 0.8 |  |
| C/C=C(\O)C(C)C(=O)/C=N\O | 55.1 ± 0.8 | -15.3 ± 0.8 | [1,3] hydrogen shift |
| C/C=C(\O)CN=O.CC#CO | 83.2 ± 0.8 | +55.9 ± 0.8 |  |

---

**CN[C@@]1(C)C[C@]1(F)C=O**

| product | barrier (kcal/mol) | reaction energy (kcal/mol) | kind |
|---|---|---|---|
| C=C(C/C(F)=C\O)NC | 22.2 ± 0.6 | -3.6 ± 0.7 |  |
| CNC1(C)CC(F)=CO1 | 26.9 ± 0.7 | -10.7 ± 0.7 | [1,3] shift of a group |

---

**BN(C=C=CC)CN**

| product | barrier (kcal/mol) | reaction energy (kcal/mol) | kind |
|---|---|---|---|
| BN1[CH-]/C(=C/C)[NH2+]C1 | 41.1 ± 0.7 | +39.9 ± 0.7 | ring closure (ring of 5) |
| CC1BN(CN)C=C1 | 54.6 ± 0.6 | -33.5 ± 0.6 |  |
| BNC=C=CC.C=N | 69.4 ± 0.6 | +21.1 ± 0.6 |  |
| BN1C=CC(C)NC1 | 75.6 ± 0.6 | -28.2 ± 0.6 |  |

---

**CC(C)(O)OP1CO1**

| product | barrier (kcal/mol) | reaction energy (kcal/mol) | kind |
|---|---|---|---|
| CC(C)=O.OP1CO1 | 41.7 ± 0.6 | +8.9 ± 0.6 | loss of acetone |
| CC(C)(O)OPC=O | 58.9 ± 2.1 | +6.5 ± 0.6 |  |
| C=C(C)OP1CO1.O | 70.7 ± 0.6 | +20.4 ± 0.6 | loss of water |
| C.CC(=O)OP1CO1 | 84.7 ± 0.6 | +1.9 ± 0.6 | loss of methane |